Computed reactions, easiest found (gas phase, electronic energies; products apart; closed-shell steps only; from a machine-learned potential, ±0.5 kcal/mol)

Reactant: CC(SN)C(N)=O
Product: CC(SN)C(=N)O
Barrier: 47 kcal/mol
Reaction energy: +12 kcal/mol

Reactant: CC(SN)C(N)=O
Product: C[C@@H]1SN[C@@]1(N)O
Barrier: 58 kcal/mol
Reaction energy: +26 kcal/mol

Reactant: CC(SN)C(N)=O
Product: C/C(SN)=C(/N)O
Barrier: 66 kcal/mol
Reaction energy: +21 kcal/mol

Reactant: CC(SN)C(N)=O
Product: CC(=C=O)SN.N
Barrier: 78 kcal/mol
Reaction energy: +37 kcal/mol

Reactant: CC(SN)C(N)=O
Product: CCSN.N=C=O
Barrier: 86 kcal/mol
Reaction energy: +18 kcal/mol


Reactant: C=C(CCC)C/C(BC)=C\C
Product: C=C(CCC)C(BC)/C=C\C
Barrier: 71 kcal/mol
Reaction energy: +5 kcal/mol


Reactant: C=C(CS)NO
Product: CC1(NO)CS1
Barrier: 37 kcal/mol
Reaction energy: -3 kcal/mol

Reactant: C=C(CS)NO
Product: N=C(CO)CS
Barrier: 51 kcal/mol
Reaction energy: -38 kcal/mol

Reactant: C=C(CS)NO
Product: C/C(CS)=N/O
Barrier: 57 kcal/mol
Reaction energy: -14 kcal/mol

Reactant: C=C(CS)NO
Product: C=C([CH-]S)[NH2+]O
Barrier: 73 kcal/mol
Reaction energy: +50 kcal/mol


Reactant: S=COC1CCCC=CO1
Product: O=CCCC/C=C\OC=S
Barrier: 56 kcal/mol
Reaction energy: +7 kcal/mol

Reactant: S=COC1CCCC=CO1
Product: O=CCCC/C=C/OC=S
Barrier: 56 kcal/mol
Reaction energy: +9 kcal/mol

Reactant: S=COC1CCCC=CO1
Product: C=S.O=C1CCCC=CO1
Barrier: 67 kcal/mol
Reaction energy: +10 kcal/mol

Reactant: S=COC1CCCC=CO1
Product: S=C1O[C@@H]2CCCC[C@H]1O2
Barrier: 91 kcal/mol
Reaction energy: -24 kcal/mol

Reactant: S=COC1CCCC=CO1
Product: O[C@@H]1C[C@H](C=S)CC=CO1
Barrier: 93 kcal/mol
Reaction energy: +2 kcal/mol